Isomers, calculated energies in eV (electronic energies, gas phase; best shapes found; from a machine-learned potential)

S=C=C1C=C1Br < S=C1C2=CC12Br < BrSC1=C2C=C21 < BrC1=CC12[C]S2
0.00, 0.32 ± 0.02, 1.47 ± 0.02, 1.52 ± 0.02

C=C1[C@H]([SiH3])[C@H]1CO < C[C@@]12OC[C@@H]1[C@H]2[SiH3] < C[C@@]12[SiH2][C@@H]1[C@H]2CO
0.00, 0.08 ± 0.02, 0.15 ± 0.02

CC(=O)CCN(C)N=O < C/C(O)=C\CN(C)N=O < CNC/C=C(/C)ON=O
0.00, 0.56 ± 0.03, 1.44 ± 0.03

CC(=O)N1CCP1 < CC1=NPCC1O < CC(=O)C1CPN1 < C=CC(C)(O)N=P < C[C@]1(O)[C@H]2CPN21
0.00, 0.11 ± 0.02, 0.54 ± 0.02, 1.27 ± 0.02, 1.52 ± 0.02

C=CC(O)=S < C=C(S)C=O < C=C(O)C=S < C=C1SC1O < OC1CC1=S
0.00, 0.19 ± 0.02, 0.27 ± 0.02, 0.97 ± 0.02, 1.61 ± 0.02

C=C1C=C=C(O)C(CF)=C1C < C#C/C(O)=C(/CF)C(C)=C=C < C=C=C=C(CF)C(O)=C=CC
0.00, 0.66 ± 0.03, 0.95 ± 0.03

CCS/C(F)=N/C(=O)S < CCSC(O)(F)N=C=S < CCS/C(F)=N/C(O)=S < CCSC1(F)N=C(O)S1
0.00, 0.02 ± 0.03, 0.07 ± 0.03, 0.58 ± 0.03

O[C@@H]1CC=C[C@@H]1F < C=CC(F)CC=O < C=CCC(F)C=O < F[C@H]1C[C@@H]2C[C@H]1O2 < F[C@H]1C[C@@H]2[CH-][C@H]1[OH+]2
0.00, 0.42 ± 0.02, 0.48 ± 0.02, 0.88 ± 0.02, 4.23 ± 0.02

C#CC(=C)C1=NCC(O)C1 < C#CC(=C)[C@@]1(C)N[C@@H]1C=O < C#CC(=C)C(=C)N/C=C/O < C#CC(=C)C1(CC=O)CN1 < C#CC(=C)[C-]1CC(O)C=[NH+]1 < C#CC(=C)[C@]12C[C@@H](O)[C@H]1N2
0.00, 0.80 ± 0.03, 0.95 ± 0.03, 1.02 ± 0.03, 1.20 ± 0.03, 1.50 ± 0.03

C/[O+]=C(/C)OCO < COCOC(C)=[OH+] < C=[O+]COC(C)O
0.00, 0.08 ± 0.01, 1.37 ± 0.01